[4+2] cycloaddition, calculated (gas phase, electronic energies; relative to separate molecules; from a machine-learned potential, ±4 kJ/mol)

barrier, reaction energy in kJ/mol
C=C(O)/N=C/P.O=c1o[nH]nc1Cl → O=C1ONN2[C@H](P)N=C(O)C[C@]12Cl: 72, -150
C=CN=N.CC1(C)OC1=S → CC1(C)OC12NN=CCS2: 77, -147
C=CC(Cl)=C=O.CC1=CCCP1 → C[C@]12PCC[C@H]1CC=C(Cl)C2=O: 86, -223
C=CC(Cl)=C=O.CC1=CCCP1 → C[C@]12CC=C(Cl)C(=O)[C@H]1CCP2: 91, -225
C=NCCCF.CC(C)=C=C=S → CC1(C)C#CSN(CCCF)C1: 110, 35
C=C(O)/N=C/P.O=c1o[nH]nc1Cl → OC1=N[C@H](P)O[C@]2(C1)ONN=C2Cl: 137, -102